Calculated reactions, lowest barriers found (electronic energies, gas phase; products apart; closed-shell steps only)

product, barrier, reaction energy (kcal/mol)

CSCN=S
C=NS.C=S	29.1 ± 2.0	12.9 ± 2.0
CS/C=[NH+]/[S-]	45.2 ± 2.0	-11.5 ± 2.0
CS/C=N/S	48.8 ± 2.0	-20.6 ± 2.0
C/[S+]=N\C[S-]	65.0 ± 2.0	26.9 ± 2.0


CC(C)N(F)C(C)(C)C=O
CC(C)=NC(C)(C)C=O.F	49.3 ± 0.7	-36.8 ± 0.7
CC(C)(F)NC(C)(C)C=O	49.7 ± 0.7	-52.3 ± 0.7
CC(C)=CO.CC(C)=NF	55.0 ± 0.8	10.5 ± 0.7
CC(C)=NF.CC(C)C=O	59.0 ± 2.2	3.3 ± 0.7
CC(C)N(F)C(C)CC=O	93.0 ± 0.7	0.4 ± 0.7


CO/C(C)=C(F)/C=C(/C)O
COC(C)/C(F)=C\C(C)=O	25.6 ± 0.7	-7.1 ± 0.7
CO[C@]1(C)C(F)=C[C@]1(C)O	45.5 ± 0.7	10.6 ± 0.7
CC(=O)C(C)(F)/C=C(/C)O	61.3 ± 2.1	-26.1 ± 0.7
C=C(O)/C=C(\F)C(C)OC	90.3 ± 0.8	2.7 ± 0.7
C.CO/C(C)=C(\F)C=C=O	94.8 ± 0.7	19.8 ± 0.7


CCC(/C(=N/C)OS)=C(\C)O
CC/C(C(C)=O)=C(/NC)OS	4.1 ± 0.8	-2.3 ± 0.8
CCC(=C=NC)C(C)=O.OS	29.9 ± 0.8	21.9 ± 0.8
CC[C@H]1/C(=N/C)OS[C@@]1(C)O	51.9 ± 0.9	-11.6 ± 0.8
C=NC(=O)/C(CC)=C(/C)O.S	53.7 ± 2.2	-11.1 ± 0.8
C.C=C(O)C(=C)/C(=N/C)OS	83.1 ± 0.8	28.7 ± 0.8


CC/C(ON)=C(/F)C#CN
CCC(O[NH-])C(F)=C=C=[NH2+]	68.8 ± 2.1	47.3 ± 2.1


C=NCC(Cl)/N=C(\O)C#N
N#CC1=NC(Cl)CNCO1	20.1 ± 0.8	-5.2 ± 0.7
C=NC/C=N/C(=O)C#N.Cl	20.6 ± 0.7	15.1 ± 0.7
C=NC/C=N\C(=O)C#N.Cl	21.7 ± 0.8	15.1 ± 0.7
C=NCC(O)(C#N)/N=C\Cl	41.0 ± 0.7	8.4 ± 0.7
C=NC.N#CC(=O)/N=C/Cl	67.3 ± 0.7	25.4 ± 0.7


CN1C=N[C@]2(C)CC[C@]12C
C=C.Cc1ncn(C)c1C	62.0 ± 2.1	4.1 ± 0.7
C=C1CCC1(C)/N=C\NC	78.8 ± 0.7	23.7 ± 0.7
C=C1CCC(C)N(C)C=N1	80.3 ± 2.1	5.2 ± 0.7


C=C[C@](O)(C#N)[C@H](F)[C@@H](O)Br
Br.C=C[C@](O)(C#N)[C@H](F)C=O	43.9 ± 0.8	16.5 ± 0.8
C[C@H]1O[C@@H](Br)[C@@H](F)[C@@]1(O)C#N	59.7 ± 0.8	-9.8 ± 0.8
C=CC(=O)[C@H](F)[C@@H](O)Br.[C-]#[NH+]	65.6 ± 0.8	28.0 ± 0.8
C=CC(O)(C#N)/C=C(/O)Br.F	75.2 ± 0.8	16.4 ± 0.8
C=CC(O)=C=N.O/C(Br)=C\F	76.5 ± 0.8	54.8 ± 0.8
C=CC(O)(C#N)/C(F)=C\Br.O	84.5 ± 0.8	23.2 ± 0.8
C#C.N=C=C(O)[C@H](F)[C@@H](O)Br	84.7 ± 0.8	66.9 ± 0.8